Computed reactions and their energies (gas phase, no zero-point energy; products apart; closed-shell steps only; from a machine-learned potential)

Reactions of NC(=O)C1C/C(=C/O)C1=O
  NC(=O)C1CC(C=O)=C1O   reaction energy +0.25 ± 0.03 eV
  NC(=O)[C@@H]1C[C@H](C=O)C1=O   reaction energy +0.03 ± 0.03 eV
  N=C=O.O=C1CC/C1=C/O   reaction energy +0.82 ± 0.03 eV

---

Reactions of COC(OC)C(C)(C)Br
  COC(Br)C(C)(C)OC   reaction energy +0.17 ± 0.03 eV
  Br.C=C(C)C(OC)OC   reaction energy +0.96 ± 0.03 eV
  Br.COC(OC)=C(C)C   reaction energy +0.93 ± 0.03 eV
  C.COC(=O)C(C)(C)Br   reaction energy -0.75 ± 0.03 eV
  CO/C=C(\C)Br.COC   reaction energy +1.51 ± 0.03 eV

---

Reactions of CC1=COC(CN)CO1
  CC(C=O)OC/C=C/N   reaction energy +0.25 ± 0.03 eV
  C/C(=C/O)OC/C=C/N   reaction energy +0.45 ± 0.03 eV
  CC(C=O)O/C=C/CN   reaction energy +0.31 ± 0.03 eV
  C/C=C/OC(C=O)CN   reaction energy +0.39 ± 0.03 eV

---

Reactions of C#CC(N)(Cl)OC
  C#CC(=N)OC.Cl   reaction energy +0.17 ± 0.02 eV
  COC1(N)C=C1Cl   reaction energy +0.75 ± 0.02 eV
  C=C=C(N)Cl.C=O   reaction energy +0.61 ± 0.02 eV
  C#CC(N)=O.CCl   reaction energy -0.47 ± 0.02 eV
  C#CC(=N)Cl.CO   reaction energy +0.66 ± 0.02 eV
  ClC12[NH2+][C-]1CCO2   reaction energy +1.30 ± 0.02 eV
  COC=C=C(N)Cl   reaction energy -0.05 ± 0.02 eV

---

Reactions of OC/C=C1/OC1F
  O=C(/C=C/O)CF   reaction energy -1.58 ± 0.02 eV

---

Reactions of C=C(O)N=C=C(C)N
  C=C([O-])/N=C/C(C)=[NH2+]   reaction energy +0.18 ± 0.09 eV
  C=C=O.CC(N)C#N   reaction energy -0.53 ± 0.02 eV
  C=C=O.CC(N)=C=N   reaction energy +0.69 ± 0.02 eV
  CC1=C(/N=C(\C)O)N1   reaction energy +0.99 ± 0.02 eV
  C/C(O)=N\C1=C(N)C1   reaction energy +0.33 ± 0.02 eV
  C=C(N)C1=NC1(C)O   reaction energy -0.05 ± 0.02 eV
  CC(=O)N=C=C(C)N   reaction energy -0.64 ± 0.02 eV